Lowest calculated barriers found (electronic energies, gas phase; products apart, ions in contact; closed-shell steps only; from a machine-learned potential)

reaction, barrier, reaction energy (kJ/mol)
[BH3-]O[N+](=O)/C=C/[Si](C)(C)C -> BO/[N+]([O-])=C\C[Si](C)(C)C | 86 ± 3 | -156 ± 3
C[C@@H]1CC[C@@](N)(S)[C@H](C)O1 -> C[C@@H]1CC[C@@]([NH3+])([S-])[C@H](C)O1 | 122 ± 3 | 74 ± 3
C[C@@H]1CC[C@@](N)(S)[C@H](C)O1 -> CC[C@@H](C)O[C@@H](C)C(N)=S | 303 ± 3 | 3 ± 3
C[C@@H]1CC[C@@](N)(S)[C@H](C)O1 -> C[C@@H]1CC=C(S)[C@H](C)O1.N | 316 ± 3 | 71 ± 3
C=C=C(OC(C)=O)/C(C)=C/O -> CC(=O)OCC#C/C(C)=C/O | 183 ± 2 | -10 ± 2
C=C=C(OC(C)=O)/C(C)=C/O -> C=C=O.C=CC(=O)/C(C)=C/O | 205 ± 2 | 33 ± 2
C=C=C(OC(C)=O)/C(C)=C/O -> C#C/C(OC(C)=O)=C(/C)CO | 205 ± 2 | 13 ± 2
C=C=C(OC(C)=O)/C(C)=C/O -> C=C=C=C(C)C(O)OC(C)=O | 240 ± 2 | 5 ± 2
C=C=C(OC(C)=O)/C(C)=C/O -> CC(=O)OC1=C(C)C1(C)C=O | 243 ± 2 | 23 ± 2
CNC(C)/N=C(/C)N -> C[NH2+]C(C)/N=C(/C)[NH-] | 158 ± 2 | 150 ± 2
CNC(C)/N=C(/C)N -> C=C([NH3+])[N-]C(C)NC | 336 ± 2 | 223 ± 2
CNC(C)/N=C(/C)N -> C.CNC(C)N=C=N | 422 ± 2 | 85 ± 2
CCN(C)BO -> C.C=[N+](C)B[O-] | 323 ± 2 | 188 ± 2
CCN(C)BO -> C=C.CNBO | 351 ± 2 | 88 ± 2
CCN(C)BO -> CC.CN=BO | 379 ± 2 | 124 ± 2
CC#CCS(N)(=O)=O -> CC#CCS(=N)(=O)O | 201 ± 2 | 104 ± 2
CC#CCS(N)(=O)=O -> C=C=CC.N=S(=O)=O | 232 ± 2 | 162 ± 2
CC#CCS(N)(=O)=O -> CC#CC=S(N)(=O)O | 272 ± 2 | 179 ± 2
CC#CCS(N)(=O)=O -> CC1=CC1S(N)(=O)=O | 329 ± 2 | 64 ± 2
CC#CCS(N)(=O)=O -> CC1=CCS(=N)(=O)O1 | 352 ± 2 | 7 ± 2
C=C=C(OC(=O)C(=C)C)SS -> C=CC(OC(=O)C(=C)C)=S=S | 104 ± 3 | -67 ± 3
C=C1BC1(C)CF -> C=C(C)C(=C)BF | 39 ± 2 | -320 ± 2
C=C1BC1(C)CF -> BC(=C)/C(C)=C\F | 50 ± 2 | -89 ± 2
C=C1BC1(C)CF -> BC(=C)C(=C)CF | 50 ± 2 | -82 ± 2
C=C1BC1(C)CF -> BC(=C)/C(C)=C/F | 55 ± 2 | -96 ± 2
C=C1BC1(C)CF -> B=C1CCC1(C)F | 257 ± 2 | -7 ± 2
CC1=C(N)[C@@H]1[C@@H](C)N=O -> C/C=N/OC1(N)C=C1C | 118 ± 3 | -36 ± 3
CC1=C(N)[C@@H]1[C@@H](C)N=O -> C=CN=O.CC1C=C1N | 208 ± 3 | 126 ± 3
CCC1=C[C@@H](O)[C@]1(Br)SC -> CCC(/C=C/O)=C(/Br)SC | 140 ± 3 | -29 ± 3
CCC1=C[C@@H](O)[C@]1(Br)SC -> CCC(/C=C\O)=C(\Br)SC | 169 ± 3 | -23 ± 3
CCC1=C[C@@H](O)[C@]1(Br)SC -> C=C(CC)C(Br)(C=O)SC | 334 ± 3 | -32 ± 3
CCC1=C[C@@H](O)[C@]1(Br)SC -> C/C=C1\C=CC1(Br)SC.O | 355 ± 3 | 70 ± 3
OCSC#[S+] -> O[C]SC#[S+].[H][H] | 384 ± 2 | 292 ± 1
OCSC#[S+] -> O=CSC#[S+].[H][H] | 394 ± 1 | 135 ± 2
CC1=C[C@@H](C)CO[C@@H]1C -> C=C(C)/C=C(/C)C(C)O | 328 ± 2 | 55 ± 2